Hydrogen transfer between molecules, calculated barrier and reaction energy (gas phase, no zero-point energy; relative to separate molecules; products in contact)

barrier, reaction energy in kcal/mol
C=C/N=N/C.CNSS>>C=C/N=[NH+]/C.CNS[S-]  15.7 ± 0.6  15.3 ± 0.6
Cc1c[nH]c(=O)nn1.SC1(S)CNC1>>Cc1c[nH]c(=O)[nH+]n1.[S-]C1(S)CNC1  19.4 ± 2.2  13.4 ± 2.2
O/C=C(/S)CO.OC(S)=C=S>>O/C=C(/[S-])CO.OC(=[SH+])C=S  20.2 ± 2.1  -5.6 ± 1.0
N/N=C/NO.NC(Cl)(Cl)N=O>>NC(Cl)(Cl)[N-]O.[NH2+]=N/C=N\O  21.3 ± 2.1  6.1 ± 2.1
C=C=CN(C)S.CC(Cl)CS>>C=C/C=[N+](/C)S.CC(Cl)C[S-]  25.6 ± 0.8  8.3 ± 0.8